Computed reactant, transition state and product (gas phase, electronic energies; ±1.4 kcal/mol)

C[C@@]([SiH3])(CBr)[C@@H]1CCN1 → C=C.CC([SiH3])(C=N)CBr (retro-[2+2] cycloaddition)

23
reactant, positions in Å
C -1.63 -0.21 -0.60
C -0.11 -0.18 -0.77
Si 0.48 -1.96 -1.05
C 0.16 0.70 -1.99
Br 2.01 0.65 -2.61
C 0.61 0.39 0.44
C 0.47 -0.25 1.84
C 0.41 1.20 2.35
N 0.14 1.72 0.97
H -1.92 -0.70 0.33
H -2.11 -0.75 -1.42
H -2.06 0.80 -0.59
H 1.92 -2.14 -0.79
H -0.28 -2.83 -0.12
H 0.16 -2.36 -2.44
H -0.43 0.39 -2.85
H -0.04 1.75 -1.77
H 1.67 0.50 0.19
H 1.29 -0.88 2.18
H -0.47 -0.77 1.97
H 1.37 1.57 2.70
H -0.36 1.45 3.09
H -0.86 1.77 0.85

23
transition state, 54 kcal/mol above the reactant
C -1.67 -0.05 -0.86
C -0.14 -0.06 -1.02
Si 0.40 -1.84 -1.39
C 0.17 0.89 -2.18
Br 2.05 0.91 -2.69
C 0.55 0.34 0.23
C 0.48 -0.43 2.87
C 0.67 0.98 2.44
N -0.04 1.13 1.18
H -1.98 -0.66 -0.01
H -2.16 -0.45 -1.75
H -2.05 0.97 -0.70
H 1.84 -2.03 -1.18
H -0.36 -2.72 -0.49
H 0.05 -2.17 -2.79
H -0.37 0.61 -3.08
H -0.07 1.92 -1.92
H 1.64 0.36 0.25
H 0.72 -0.73 3.89
H -0.27 -1.01 2.36
H 1.71 1.25 2.25
H 0.29 1.69 3.18
H -1.04 0.96 1.30

23
product, 8 kcal/mol relative to the reactant
C -1.27 0.21 -0.62
C 0.15 0.47 -1.15
Si 1.10 -1.18 -1.16
C 0.00 1.03 -2.56
Br 1.69 1.26 -3.51
C 0.91 1.44 -0.27
C -0.84 -1.56 2.95
C 0.04 -0.60 3.20
N 0.62 1.84 0.90
H -1.25 -0.21 0.38
H -1.79 -0.49 -1.26
H -1.84 1.14 -0.59
H 2.56 -0.97 -1.25
H 0.78 -1.88 0.09
H 0.63 -1.98 -2.31
H -0.58 0.36 -3.18
H -0.46 2.02 -2.55
H 1.84 1.82 -0.71
H -1.78 -1.62 3.48
H -0.65 -2.33 2.21
H 0.98 -0.54 2.66
H -0.15 0.17 3.94
H -0.25 1.43 1.22

Changing bonds at start, saddle and product (Å; atoms numbered as listed): C6–C7 1.54, 2.75, 4.74; C8–N9 1.50, 1.46, 3.40